Retro-[2+2] cycloaddition, calculated (gas phase, electronic energies; products apart; closed-shell steps only; from a machine-learned potential)

barrier, reaction energy in eV
C[C@]1(N2N[C@@H]2N)NCO1>>C=O.CC(=N)N1NC1N  1.41 ± 0.03  0.13 ± 0.03
CC(F)(Cl)/N=C1/NCO1>>C=O.CC(F)(Cl)N=C=N  2.01 ± 0.03  0.59 ± 0.03
C=C=C1SC[BH-]1[O+]1C(O)CC1F>>C=C=C1SC[BH-]1/[O+]=C/O.C=CF  2.15 ± 0.04  0.36 ± 0.04
C=NC1CP(C)N1>>C=NC=N.C=PC  2.48 ± 0.09  1.28 ± 0.02
CO[C@]1(C(C)C)OC[C@H]1C>>C=CC.COC(=O)C(C)C  2.75 ± 0.02  -0.48 ± 0.02
COC[C@H]1[C@@H](C)[C@@H](CS)[C@H]1C>>C/C=C\COC.C/C=C\CS  3.05 ± 0.09  0.94 ± 0.03